Substituent effects on [R]C1=CCC1 with isoprene ([4+2] cycloaddition), calculated (gas phase, no zero-point energy; relative to separate molecules; lowest routes found)

R = hydroxy: C=CC(=C)C.OC1=CCC1 → CC1=CC[C@@H]2CC[C@]2(O)C1

barrier, kJ/mol
C=CC(=C)C.OB(O)C1=CCC1 → CC1=CC[C@@H]2CC[C@]2(B(O)O)C1: 82 ± 4
C=CC(=C)C.FC(F)(F)C1=CCC1 → CC1=CC[C@@H]2CC[C@]2(C(F)(F)F)C1: 85 ± 4
C=CC(=C)C.[SiH3]C1=CCC1 → CC1=CC[C@@H]2CC[C@]2([SiH3])C1: 86 ± 3
C=CC(=C)C.ClCC1=CCC1 → CC1=CC[C@@H]2CC[C@]2(CCl)C1: 92 ± 3
C=CC(=C)C.SC1=CCC1 → CC1=CC[C@@H]2CC[C@]2(S)C1: 98 ± 3
C=CC(=C)C.OC1=CCC1 → CC1=CC[C@@H]2CC[C@]2(O)C1: 106 ± 2